Retro-[4+2] cycloaddition: 6 computed examples (gas phase, electronic energies; products apart; closed-shell steps only; from a machine-learned potential, ±0.4 kcal/mol)

reaction energy, barrier in kcal/mol
NC1C=C=NOC1>>C=O.N#C/C=C/N  -65.3  2.0
CC1=C2CCC1CCO2>>C=C.CC1=CCCC1=O  -43.6  14.0
CCC1=C=C(OC)OCO1>>C=O.CCC#CC(=O)OC  -13.2  16.6
ClC1=C=NC2(CC2)CO1>>C=O.ClC#CN=C1CC1  24.1  51.8
O=C=C1CC=CCC1=O>>C=CC=C.O=C=C=C=O  34.4  64.7
CC1CCCC(Cl)=N1>>C=C.C=C(Cl)/N=C/C  47.0  67.4